Easiest reactions found, calculated (gas phase, electronic energies; relative to the pair in contact; products in contact; from a machine-learned potential, ±0.5 kcal/mol)

From CS/[C-]=C/C#N.N
- C[S-].N#C/C=[C-]\[NH3+]: activation energy 54.7 kcal/mol, ΔE = 42.7 kcal/mol